Lowest calculated barriers found (gas phase, no zero-point energy; products apart; from a machine-learned potential)

CCC(P)OCF

| product | barrier (kcal/mol) | reaction energy (kcal/mol) |
|---|---|---|
| CCC=P.OCF | 55 ± 1 | 16 ± 1 |
| C/C=C/P.OCF | 70 ± 1 | 17 ± 1 |
| C=O.CCC(F)P | 74 ± 1 | 18 ± 1 |
| F.PC1CCCO1 | 81 ± 1 | 2 ± 1 |
| CC(P)COCF | 93 ± 1 | 0 ± 1 |

O=C=NC1COC1=O

| product | barrier (kcal/mol) | reaction energy (kcal/mol) |
|---|---|---|
| C=CN=C=O.O=C=O | 42 ± 1 | -19 ± 1 |
| C=O.O=C=CN=C=O | 56 ± 1 | 40 ± 1 |
| O=C1N=CCOC1=O | 74 ± 1 | 8 ± 1 |
| O=C=NC(=C=O)CO | 80 ± 1 | 19 ± 1 |
| O=C=NC1(C=O)CO1 | 84 ± 1 | 22 ± 1 |
| O=C=NC1=C(O)OC1 | 94 ± 1 | 30 ± 1 |

CCCOC(C)(C)[SiH3]

| product | barrier (kcal/mol) | reaction energy (kcal/mol) |
|---|---|---|
| CCCO[SiH2]C(C)C | 49 ± 1 | -41 ± 1 |
| C=C(C)[SiH3].CCCO | 62 ± 1 | 13 ± 1 |
| C=CC.CC(C)(O)[SiH3] | 69 ± 1 | 14 ± 1 |
| CC(C)[SiH3].CCC=O | 81 ± 2 | 2 ± 1 |